Loss of hydrogen fluoride: 6 computed examples (gas phase, no zero-point energy; products apart; closed-shell steps only; ±0.5 kcal/mol)

reaction energy, barrier in kcal/mol
FCC1=CC(Cl)C1 | C=C1C=C(Cl)C1.F | 9.9 | 76.1
BC1(CCC(=O)C(C)F)OO1 | BC1(CCC(=O)C=C)OO1.F | 12.4 | 69.7
CN1CO[C@@H](F)[C@](F)(Br)C1 | CN1C=C(Br)C(F)OC1.F | 7.9 | 69.5
OC1=CC(F)C1 | F.OC1=CC=C1 | 52.0 | 66.5
OC1=CC(F)C1 | F.O=C1C=CC1 | 3.3 | 55.2
C=CNC(C)F | C=CNC=C.F | 18.5 | 50.9